Lowest calculated barriers found (gas phase, electronic energies; products apart)

**NC1CC(S)=C1Cl**
- C=C(S)/C(Cl)=C/N: Ea = 105 ± 2 kJ/mol   ΔE = -41 ± 2 kJ/mol  (ring opening)
- C=C(S)/C(Cl)=C\N: Ea = 172 ± 2 kJ/mol   ΔE = -24 ± 2 kJ/mol  (ring opening)
- [NH3+]C1CC([S-])=C1Cl: Ea = 207 ± 2 kJ/mol   ΔE = 126 ± 2 kJ/mol  ([1,5] hydrogen shift)
- N[C@@H]1C[C@]1(Cl)C=S: Ea = 222 ± 9 kJ/mol   ΔE = 11 ± 2 kJ/mol
- NC1=C(Cl)C(=S)C1.[H][H]: Ea = 292 ± 2 kJ/mol   ΔE = 82 ± 2 kJ/mol  (loss of hydrogen)
- NC1(S)CC=C1Cl: Ea = 333 ± 2 kJ/mol   ΔE = 14 ± 2 kJ/mol  ([1,3] shift of a group)
- C/C(S)=C(/Cl)C=N: Ea = 373 ± 2 kJ/mol   ΔE = -45 ± 2 kJ/mol


**CCSC(O)(O)C=O**
- CCS.O=CC(=O)O: Ea = 165 ± 2 kJ/mol   ΔE = 16 ± 2 kJ/mol
- CC=S.OC=C(O)O: Ea = 177 ± 2 kJ/mol   ΔE = 136 ± 2 kJ/mol
- CCSC(=O)C=O.O: Ea = 187 ± 2 kJ/mol   ΔE = 25 ± 2 kJ/mol  (loss of water)
- CCS[C@@]1(O)O[C@@H]1O: Ea = 210 ± 2 kJ/mol   ΔE = 71 ± 2 kJ/mol
- CCSC(=O)O.[C-]#[O+].[H][H]: Ea = 265 ± 3 kJ/mol   ΔE = 27 ± 2 kJ/mol